Isomers, calculated energies in kJ/mol (gas phase, electronic energies; best shapes found; from a machine-learned potential)

C=C(CCC)C(C)Cl < CC[C@H]1C[C@H]1[C@@H](C)Cl < CCC[C@]1(C)C[C@H]1Cl
0, 26 ± 2, 35 ± 2

---

C[C@H]1CCC[C@@]1(C)PN < CCCC(C)/C(C)=P/N < C=CC(C)(CCC)PN
0, 41 ± 3, 69 ± 3

---

CC(C)=CN=C=NC(=O)O < CC1(C)OC(=O)NC2=NC21 < CC1(C)OC(O)=NC2=NC21
0, 114 ± 3, 149 ± 3

---

CC(=O)C(=C=O)C(C)C < CC(=O)[C@H]1C(=O)C[C@H]1C < C=C(O)C(=C=O)C(C)C < CC(C)/C(C=O)=C1/CO1
0, 25 ± 2, 69 ± 2, 157 ± 2

---

C[C@H](Br)/C=C\[C@H]1CCC(=O)O1 < CC[C@@H]1C=C[C@](C)(Br)C(=O)O1 < C/C(Br)=C\C=C/CCC(=O)O ≈ C[C@]1(Br)C=C[C@H]2CC[C@]1(O)O2 < C[C@]1(Br)C=C[C@H](O)CCC1=O < C=C[C@]1(O)OC=CC[C@]1(C)Br < C[C@]1(Br)C=C[C@H](O)CC=C1O
0, 3 ± 3, 16 ± 3, 16 ± 3, 44 ± 3, 79 ± 3, 91 ± 3

---

C=C1OCC1/C=N/C < C#CC(/C=N/C)CO < C#C/C(=C/NC)CO
0, 24 ± 2, 27 ± 2

---

CCC(N)CCC(C)=S < CCC(N)C/C=C(/C)S < CCC1CC[C-](C)[SH+]N1
0, 5 ± 3, 204 ± 3

---

N=C1CC(F)C/C1=C/S < CC(F)C/C(C#N)=C/S < CC(F)CC(=C=N)C=S < C[C@H](F)C[C@@]1(C=S)C=N1 < C[C@H](F)[C@@H]1C(=N)/C1=C/S
0, 5 ± 3, 83 ± 3, 175 ± 3, 200 ± 3

---

CN/C(C(=O)F)=C(\C)N < C/C(N)=C\N(C)C(=O)F < C/C(N)=C1\N(C)C1(O)F < C[N-]/C(C(=O)F)=C(\C)[NH3+] < C[N-]/C(C(C)=[NH2+])=C(/O)F
0, 5 ± 3, 214 ± 3, 235 ± 3, 262 ± 9

---

C[C@H]1C[C@@H](Br)CN1 < C=NC(C)CCBr < C=[NH+][C-](C)CCBr
0, 40 ± 2, 166 ± 2